Addition, calculated (electronic energies, gas phase; relative to separate molecules; closed-shell steps only; machine-learned potential)

(barrier, reaction energy; kcal/mol)
C=NC1(Cl)CC1.ClCC1=CCO1 → CN(C1(Cl)CC1)C1(CCl)C=CO1: 47.8 ± 0.8, -18.7 ± 0.8
C=NC(N)O.O/C=N/[SiH3] → N/C(O)=N\CN([SiH3])CO: 30.8 ± 0.6, -23.7 ± 0.6
C=C(C)/C=C/N.CC1(C)CC1S → C[C@@H](/C=C/N)CS[C@@H]1CC1(C)C: 59.7 ± 0.9, -16.4 ± 0.8
O=C=C1CP1.PC=C=C1NN1 → O=C(/C(=C/P)C1=NN1)C1CP1: 19.3 ± 0.8, -57.5 ± 0.8
CN1CC=C1F.NPC(N)=O → CN1CCC1(F)OC(=N)PN: 18.7 ± 0.8, -19.2 ± 0.8
CC(=N)C=C=O.O=c1[nH]c(F)ns1 → C/C(N)=C/C(=O)Oc1nc(F)ns1: -3.8 ± 0.9, -34.7 ± 0.9
C=CC=C(N)N.Nc1noc(Cl)n1 → C=CC(C(N)N)n1oc(Cl)nc1=N: 53.4 ± 0.9, 8.8 ± 0.9
CN=C=C(Cl)Cl.NC(=S)CO → CNC(SC(=N)CO)=C(Cl)Cl: 8.2 ± 0.8, -23.8 ± 0.8
FC1=C(NS)C1.OCC1CSC1 → F[C@@H]1C[C@@]1(NS)OCC1CSC1: 34.8 ± 0.8, -48.0 ± 0.8
N#CSN1CS1.N=CC1CO1 → N=C(/N=C/C1CO1)SN1CS1: 47.6 ± 0.8, -15.6 ± 0.8
CN(C)[SiH2]F.S=C(Cl)C1CS1 → CN(C)[Si@@H](F)S[C@H](Cl)[C@H]1CS1: 36.1 ± 0.8, -41.0 ± 0.8
CC(O)C(=S)Br.NCN → C[C@@H](O)[C@@]([S-])(Br)[NH2+]CN: 1.4 ± 0.6, -8.5 ± 0.6
C=C1NCO1.C=NC(=S)SN → NS/C([S-])=N/CCC1=[NH+]CO1: 5.2 ± 0.8, -17.1 ± 0.8
CC1CPC1=S.NC1=C(CO)N1 → C[C@@H]1CP=C1S[C@]1(N)N[C@H]1CO: 5.7 ± 0.9, -62.6 ± 0.8
C1=CC12CO2.FCC1=NC1Br → FC[C@@]1([C@@H]2C[C@]23CO3)N=C1Br: 18.5 ± 0.8, -47.8 ± 0.8
C#CC(=C)CS.C=CP(C)N → C#C/C(=C\S)CC(C)P(C)N: 32.7 ± 0.8, -29.0 ± 0.8
C=CC(=N)CF.NC(F)(Cl)CO → C[C@@H](OC[C@](N)(F)Cl)C(=N)CF: 53.6 ± 0.9, -14.9 ± 0.8
CSN=C=C=S.O=C=CCCF → CSN=C=CSC(=O)/C=C/CF: 20.8 ± 2.2, -40.2 ± 2.2
CNNC#CN.N=CC(O)(F)P → CNN[C@@H]([C]N)/N=C/[C@@](O)(F)P: 42.3 ± 0.8, -9.9 ± 0.8
CC1(O)CNS1.O=C=CC(F)=S → C[C@@]1(O[C@@](F)(S)C=C=O)CNS1: 35.4 ± 0.8, -2.7 ± 0.8
C=C(CO)OP.N=C(CO)CO → N=C(CO)COCC(CO)OP: 66.7 ± 0.9, -13.2 ± 0.9
O/C=C(/F)S.O=c1[nH]c(P)cs1 → O=C[C@@](F)(S)[C@H]1SC(=O)N[C@@H]1P: 31.2 ± 0.8, -20.7 ± 0.8
O=C=CP1OS1.SC1=C(Cl)C1 → O=C(CP1OS1)SC1=C(Cl)C1: 32.6 ± 0.8, -23.9 ± 0.8
C/C(O)=C/Cl.Cc1ncn(C)c1P → CC1=NCN(C)C1(P)/C(Cl)=C(\C)O: 62.4 ± 1.0, 9.8 ± 0.9
O=CC12CN1N2.OC1=C(F)CN1 → O[C@H]([C@@]1(O)NC=C1F)[C@]12CN1N2: 28.9 ± 0.8, -21.4 ± 0.8